Calculated reactions, lowest barriers found (gas phase, no zero-point energy; relative to separate molecules; closed-shell steps only; from a machine-learned potential)

From CC[C@H](C(=O)F)[C@]1(C)CS1
  CC/C=C(\C)CSC(=O)F   ΔE = 9 ± 3 kJ/mol, barrier 225 ± 3 kJ/mol
  CCC(C(=O)F)/C(C)=C/S   ΔE = 8 ± 3 kJ/mol, barrier 231 ± 9 kJ/mol
  CCC(C(=O)F)/C(C)=C\S   ΔE = 13 ± 3 kJ/mol, barrier 232 ± 9 kJ/mol
  CC/C(C(=O)F)=C(/C)CS   ΔE = 10 ± 3 kJ/mol, barrier 237 ± 3 kJ/mol
  C=C(CS)C(CC)C(=O)F   ΔE = 24 ± 3 kJ/mol, barrier 251 ± 3 kJ/mol
  CCC(=S)C(CC)C(=O)F   ΔE = 8 ± 3 kJ/mol, barrier 324 ± 9 kJ/mol


From CNN1BC1C.CP(C)C(S)Cl
  CCN(BCP(C)C(S)Cl)NC   ΔE = -224 ± 4 kJ/mol, barrier 140 ± 4 kJ/mol


From C[C@H]1O[SiH2]OC(=O)[C@H]1Br
  C[C@@H](O[SiH]=O)[C@H](Br)C=O   ΔE = 136 ± 3 kJ/mol, barrier 257 ± 3 kJ/mol
  C=CC(Br)C(=O)O[SiH2]O   ΔE = 21 ± 3 kJ/mol, barrier 277 ± 3 kJ/mol
  CC1O[SiH2]OC(O)=C1Br   ΔE = 76 ± 3 kJ/mol, barrier 289 ± 3 kJ/mol
  CC(O[SiH2]O)C(Br)=C=O   ΔE = 123 ± 3 kJ/mol, barrier 299 ± 3 kJ/mol
  C/C=C(/Br)C(=O)O[SiH2]O   ΔE = 17 ± 3 kJ/mol, barrier 305 ± 3 kJ/mol
  CC(=O)C(Br)C(=O)O[SiH3]   ΔE = 157 ± 3 kJ/mol, barrier 336 ± 3 kJ/mol
  CCC1(Br)O[SiH2]OC1=O   ΔE = 0 ± 3 kJ/mol, barrier 371 ± 3 kJ/mol